Calculated barriers (electronic energies, gas phase; relative to separate molecules; closed-shell steps only; machine-learned potential)

C=C1NC(C)=C1CC
→ C=C=C(CC)C(C)=N: barrier 33.0 ± 0.6 kcal/mol  (ring opening)
→ CCC1=C(C)N=C1C: barrier 69.7 ± 0.6 kcal/mol  ([1,3] hydrogen shift)
→ C=CNC(C)=C=CC: barrier 100.6 ± 0.7 kcal/mol
C=C1CC[C@H](Cl)O[C@@]1(C)Cl
→ C=C1CC=COC1(C)Cl.Cl: barrier 44.6 ± 0.7 kcal/mol  (loss of hydrogen chloride)
→ C/C(Cl)=C(\CCl)CCC=O: barrier 49.3 ± 0.7 kcal/mol
→ C=C1CC[C@H](Cl)O[C@H]1CCl: barrier 68.6 ± 0.7 kcal/mol
→ C=C(Cl)C(=C)CCC(O)Cl: barrier 70.0 ± 0.7 kcal/mol
→ C=C1O[C@@H](Cl)CC[C@]1(C)Cl: barrier 84.0 ± 2.1 kcal/mol
→ C=C(C/C=C\Cl)C(C)(O)Cl: barrier 86.8 ± 0.7 kcal/mol
CCN(C)NSC
→ CC[N+](C)(C)N[S-]: barrier 63.7 ± 2.1 kcal/mol  ([1,3] shift of a group)
→ C=S.CCN(C)N: barrier 78.5 ± 0.5 kcal/mol
C=C1CC(N)(N)CCCO1
→ C=C(C)OCCCC(=N)N: barrier 49.6 ± 0.7 kcal/mol
→ C=C1CC(=N)CCCO1.N: barrier 55.7 ± 0.7 kcal/mol  (loss of ammonia)
→ C=C1C=C(N)CCCO1.N: barrier 68.7 ± 0.7 kcal/mol  (loss of ammonia)
→ C=CCC(N)(N)CC(=C)O: barrier 73.3 ± 0.7 kcal/mol
→ C=C=CC(N)(N)CCCO: barrier 85.8 ± 0.7 kcal/mol
→ C=C(CC(=N)N)OCCC: barrier 90.1 ± 0.7 kcal/mol
CCC1=C=NC(C)=C=N1
→ CCC#C/N=C(/C)C#N: barrier 11.7 ± 0.7 kcal/mol  (ring opening)
→ CC#C/N=C(\C#N)CC: barrier 11.8 ± 0.7 kcal/mol  (ring opening)
CC[C@](C)(O)C[C@H](C)F
→ C/C=C/C(C)(O)CC.F: barrier 60.8 ± 0.6 kcal/mol  (loss of hydrogen fluoride)
→ CC/C(C)=C/C(C)F.O: barrier 67.0 ± 0.6 kcal/mol  (loss of water)
→ C/C=C(/C)CC(C)F.O: barrier 68.4 ± 0.6 kcal/mol  (loss of water)
→ CC.CC(=O)CC(C)F: barrier 86.3 ± 0.6 kcal/mol  (loss of ethane)
→ CC(C)F.CCC(C)=O: barrier 88.8 ± 0.6 kcal/mol
→ C.CCC(=O)CC(C)F: barrier 90.4 ± 0.7 kcal/mol  (loss of methane)
CC(=C=C=C=NC=O)N=O
→ C/C(N=O)=C1\C#CN=CO1: barrier 42.5 ± 0.7 kcal/mol  (ring closure (ring of 6))
→ CC1(N=O)OC=NC2=C=C21: barrier 55.5 ± 0.7 kcal/mol
COC(C)(C)/C(SC)=C(/N)Br
→ C=O.CSC(=C(C)C)C(N)Br: barrier 49.2 ± 0.8 kcal/mol  (loss of formaldehyde)
→ C.COC(C)(C)C(=S)C(=N)Br: barrier 59.9 ± 0.8 kcal/mol  (loss of methane)
C=C1[C@H](O)N(N)CO[C@H]1C
→ C/C=C(\C)C(O)N(N)C=O: barrier 67.2 ± 0.7 kcal/mol
→ C=CC(C)OCN(N)C=O: barrier 81.7 ± 0.8 kcal/mol
→ C[C@@H]1OCN2N[C@]1(C)[C@@H]2O: barrier 91.9 ± 0.7 kcal/mol
C[C@H]1[C@H]([SiH3])CCC[C@]1(C)N
→ CC1=CCC[C@@H]([SiH3])[C@@H]1C.N: barrier 77.8 ± 0.7 kcal/mol  (loss of ammonia)
→ C[C@H]1[C@H]([SiH2]N)CCC[C@H]1C: barrier 85.0 ± 0.7 kcal/mol
→ C=CC[C@@H]([SiH3])[C@H](C)[C@@H](C)N: barrier 91.4 ± 2.1 kcal/mol
→ CCC[C@@H]([SiH3])[C@H](C)C(C)=N: barrier 103.4 ± 0.7 kcal/mol
N#CCC1=CNO1.O=C1CNC1F
→ N#C/C=C1/ON[C@H]1[C@]1(O)CN[C@H]1F: barrier 25.6 ± 0.9 kcal/mol  (addition)
→ N=C(CC1=CNO1)N1CC(=O)C1F: barrier 55.4 ± 0.9 kcal/mol  (addition)
C=C(C)CC#CC(N)C=N
→ C=C(C)CC#C/C(N)=C\N: barrier 63.7 ± 0.7 kcal/mol  ([1,3] hydrogen shift)
→ C#CC.C=C=CC(N)C=N: barrier 72.2 ± 0.7 kcal/mol
→ C=C=C.C=C=CC(N)C=N: barrier 73.3 ± 0.7 kcal/mol
→ C#CCC(=C)C.N=CC=N: barrier 78.0 ± 0.7 kcal/mol
→ C[C@H]1CC#C[C@H](C=N)NC1: barrier 81.5 ± 0.7 kcal/mol